Computed reactions, easiest found (gas phase, electronic energies; products apart, ions in contact; closed-shell steps only)

**CCCS/C(C)=C/CCl**

| product | reaction energy (eV) | barrier (eV) |
|---|---|---|
| C=CC(=C)SCCC.Cl | +0.76 ± 0.03 | 1.56 ± 0.03 |
| C=C/C(C)=[S+]\CCC.[Cl-] | +1.58 ± 0.03 | 1.78 ± 0.03 |
| C=CC.CC(=S)CCCl | +0.88 ± 0.03 | 2.02 ± 0.03 |

---

**C=NC1(N=O)CN1**

| product | reaction energy (eV) | barrier (eV) |
|---|---|---|
| C=NC1=NONC1 | -0.24 ± 0.02 | 1.30 ± 0.09 |
| C=NC1=NOCN1 | -1.50 ± 0.02 | 1.37 ± 0.02 |
| C=N/C(=N/[O-])[NH+]=C | -0.10 ± 0.02 | 1.60 ± 0.09 |
| C=NC(N=C)=NO | -1.11 ± 0.02 | 1.72 ± 0.02 |
| C#N.O/N=C1\CN1 | +0.16 ± 0.02 | 2.13 ± 0.02 |

---

**C/C=C/C(S)CN**

| product | reaction energy (eV) | barrier (eV) |
|---|---|---|
| CC[C@@H]1S[C@H]1CN | -0.23 ± 0.02 | 2.39 ± 0.02 |
| C=C(S)/C=C/C.N | +0.44 ± 0.02 | 2.85 ± 0.02 |
| C/C=C/CS.C=N | +0.99 ± 0.02 | 4.39 ± 0.02 |

---

**CC/C=C(\N)SN**

| product | reaction energy (eV) | barrier (eV) |
|---|---|---|
| CCCC(N)=S=N | +0.47 ± 0.02 | 1.77 ± 0.02 |
| CC/C=C(\[NH-])[SH+]N | +2.19 ± 0.02 | 2.68 ± 0.02 |
| C/C=C\C(=N)SN.[H][H] | +1.16 ± 0.02 | 2.82 ± 0.02 |
| C.C=CC(=N)SN | +0.54 ± 0.02 | 3.11 ± 0.02 |

---

**COC1(F)CC=C1C**

| product | reaction energy (eV) | barrier (eV) |
|---|---|---|
| C=C/C(C)=C(/F)OC | -0.12 ± 0.02 | 1.74 ± 0.03 |
| C=O.CC1=C(F)CC1 | +0.80 ± 0.02 | 2.47 ± 0.02 |
| COC1=CC=C1C.F | +2.23 ± 0.02 | 2.81 ± 0.03 |
| CC1=CC=C1F.CO | +2.72 ± 0.02 | 3.79 ± 0.02 |
| C=CC(C)(C)C(=O)F | -1.48 ± 0.02 | 3.86 ± 0.02 |

---

**N=CC1CCN=C1N**

| product | reaction energy (eV) | barrier (eV) |
|---|---|---|
| N=C=NCC/C=C/N | +0.89 ± 0.02 | 2.32 ± 0.02 |
| N=CC1CCNC1=N | +0.10 ± 0.02 | 2.41 ± 0.02 |
| N=C=NCCCC=N | +0.84 ± 0.02 | 4.13 ± 0.02 |
| C#N.NC1=NCCC1 | +0.44 ± 0.03 | 4.38 ± 0.03 |
| C/C=N\C(N)=C\C=N | +0.85 ± 0.02 | 4.43 ± 0.02 |
| C=NC1CCN=C1N | +0.32 ± 0.02 | 4.52 ± 0.09 |

---

**N[C@@H]1NCC[C@H]1Cl**

| product | reaction energy (eV) | barrier (eV) |
|---|---|---|
| N=CC(Cl)CCN | +0.44 ± 0.02 | 2.41 ± 0.02 |
| Cl.NC1=CCCN1 | +0.52 ± 0.02 | 2.47 ± 0.02 |
| NC1C=CC[NH2+]1.[Cl-] | +0.24 ± 0.02 | 2.51 ± 0.02 |
| ClC1C=NCC1.N | +0.43 ± 0.02 | 2.52 ± 0.02 |
| Cl.NC1C=CCN1 | +0.79 ± 0.02 | 2.54 ± 0.02 |
| [NH3+]C1NCC[C-]1Cl | +2.93 ± 0.02 | 3.06 ± 0.02 |
| C=N[C@@H](N)[C@@H](C)Cl | +0.47 ± 0.02 | 4.75 ± 0.02 |

---

**C/C=C(C)/N=N/C(C)C**

| product | reaction energy (eV) | barrier (eV) |
|---|---|---|
| C/C=C(\C)NN=C(C)C | -0.03 ± 0.03 | 3.03 ± 0.03 |
| C.C=C/N=N/C(C)=C/C | +0.91 ± 0.03 | 3.38 ± 0.09 |